Substituent effects on [R]CC(O)O (loss of hydrogen), computed (electronic energies, gas phase; products apart; closed-shell steps only; lowest routes found)

R = acetyl: CC(=O)CC(O)O → CC(=O)CC(=O)O.[H][H]

| R | barrier (kJ/mol) | reaction energy (kJ/mol) |
|---|---|---|
| trimethylsilyl | 328 ± 3 | +23 ± 2 |
| silyl | 334 ± 2 | +30 ± 1 |
| ethyl | 336 ± 1 | +33 ± 1 |
| H | 336 ± 1 | +34 ± 1 |
| vinyl | 339 ± 1 | +43 ± 1 |
| chloromethyl | 340 ± 2 | +39 ± 2 |
| ethynyl | 345 ± 1 | +49 ± 1 |
| hydroxymethyl | 347 ± 1 | +32 ± 1 |
| carboxy | 354 ± 1 | +55 ± 1 |
| acetyl | 354 ± 1 | +51 ± 1 |
| dihydroxyboryl | 363 ± 2 | +40 ± 2 |
| trifluoromethyl | 364 ± 2 | +45 ± 2 |